Computed reactant, transition state and product (gas phase, electronic energies; ±0.6 kcal/mol)

CC(=O)C([SiH3])=C(C)C → C/C(O)=C1/[SiH2]C1(C)C

Start (Å)
C 0.391 -1.690 -1.817
C -0.715 -0.885 -1.184
O -1.806 -0.777 -1.703
C -0.448 -0.300 0.171
Si -1.321 -1.166 1.580
C 0.302 0.808 0.310
C 0.543 1.470 1.634
C 0.937 1.525 -0.850
H 0.122 -1.958 -2.835
H 0.534 -2.598 -1.228
H 1.333 -1.144 -1.795
H -0.380 -1.444 2.684
H -2.439 -0.362 2.114
H -1.845 -2.446 1.066
H 1.613 1.591 1.809
H 0.105 2.471 1.634
H 0.121 0.916 2.470
H 0.621 2.571 -0.855
H 0.676 1.095 -1.813
H 2.024 1.523 -0.747

Saddle point (Å), 49 kcal/mol above the start
C 0.501 -1.401 -1.949
C -0.579 -1.160 -0.950
O -1.651 -1.840 -1.144
C -0.418 -0.429 0.256
Si -1.706 -1.055 1.577
C 0.351 0.689 0.403
C 0.744 1.188 1.758
C 0.761 1.594 -0.724
H 0.102 -1.323 -2.959
H 0.850 -2.425 -1.812
H 1.338 -0.726 -1.812
H -0.899 -1.908 2.506
H -1.963 0.168 2.394
H -2.208 -1.719 -0.210
H 1.772 1.554 1.732
H 0.113 2.029 2.056
H 0.644 0.411 2.512
H 0.398 2.604 -0.522
H 0.369 1.285 -1.689
H 1.849 1.663 -0.780

Product (Å), 22 kcal/mol from the start
C 1.011 -1.287 -1.714
C -0.261 -1.386 -0.943
O -1.014 -2.441 -1.370
C -0.647 -0.570 0.034
Si -1.751 0.087 1.299
C -0.068 0.664 0.707
C 1.146 0.437 1.589
C 0.034 1.907 -0.158
H 0.793 -1.113 -2.767
H 1.564 -2.223 -1.643
H 1.628 -0.475 -1.338
H -1.879 -0.597 2.597
H -2.963 0.828 0.910
H -1.819 -2.446 -0.843
H 2.043 0.305 0.978
H 1.314 1.290 2.247
H 1.032 -0.455 2.204
H 0.170 2.800 0.455
H -0.857 2.043 -0.770
H 0.892 1.832 -0.831

Bond lengths, start to saddle to product (Å; atoms in order): Si5–H14 1.47, 1.97, 3.32; O3–H14 3.23, 1.09, 0.96; Si5–C6 2.85, 2.94, 1.88